Computed reactant, transition state and product (electronic energies, gas phase; ±0.5 kcal/mol)

C=C=C(N)N=N → CC#CN.N#N (loss of nitrogen)

11
reactant, positions in Å
C 1.69 0.50 0.77
C 0.47 0.17 0.44
C -0.70 -0.13 -0.07
N -1.92 -0.29 0.60
N -0.89 -0.30 -1.50
N 0.04 -0.07 -2.28
H 2.44 -0.24 1.00
H 1.98 1.54 0.87
H -2.53 -0.91 0.09
H -1.83 -0.54 1.57
H 0.89 0.25 -1.77

11
transition state, 8 kcal/mol above the reactant
C 1.64 0.50 0.24
C 0.40 0.22 0.74
C -0.75 -0.11 0.29
N -2.05 -0.33 0.71
N -0.73 -0.24 -1.34
N 0.26 -0.03 -1.95
H 2.44 -0.23 0.32
H 1.97 1.53 0.18
H -2.56 -0.91 0.06
H -2.12 -0.66 1.65
H 1.14 0.26 -1.18

11
product, -57 kcal/mol relative to the reactant
C 1.85 0.59 0.41
C 0.44 0.25 0.58
C -0.73 -0.04 0.70
N -2.06 -0.29 0.83
N -1.32 -0.62 -2.42
N -0.45 -0.40 -3.05
H 2.49 -0.12 0.94
H 2.06 1.59 0.78
H -2.48 -0.64 -0.02
H -2.28 -0.89 1.60
H 2.12 0.56 -0.64

Bond lengths, start to saddle to product (Å; atoms in order): C3–N5 1.46, 1.64, 3.22; N6–H11 1.04, 1.21, 3.65; C1–H11 2.68, 1.51, 1.09